Easiest reactions found, calculated (gas phase, electronic energies; relative to separate molecules; products apart, ions in contact; closed-shell steps only; from a machine-learned potential)

Start: CC(=O)CCC(N=O)NC(C)=O
1. CC(=O)N1[C@@H](N=O)CC[C@@]1(C)O; ΔE = -10 ± 4 kJ/mol   barrier 207 ± 4 kJ/mol
2. CC(=O)CCC(/N=C(/C)[O-])[NH+]=O; ΔE = 160 ± 4 kJ/mol   barrier 214 ± 4 kJ/mol  ([1,3] hydrogen shift)
3. CC(=N)O.CC(=O)C/C=C\N=O; ΔE = 137 ± 4 kJ/mol   barrier 281 ± 4 kJ/mol
4. CC(=O)NC(C/C=C(\C)O)N=O; ΔE = 58 ± 4 kJ/mol   barrier 295 ± 4 kJ/mol  ([1,3] hydrogen shift)
5. C=C(O)NC(CCC(C)=O)N=O; ΔE = 120 ± 4 kJ/mol   barrier 301 ± 4 kJ/mol  ([1,3] hydrogen shift)
6. C=C=O.CC(=O)CCC(N)N=O; ΔE = 169 ± 4 kJ/mol   barrier 340 ± 4 kJ/mol  (loss of ketene)
7. CC(=O)C[C@@H]1[C@@H](NC(C)=O)N1O; ΔE = 49 ± 4 kJ/mol   barrier 346 ± 4 kJ/mol
8. C.CC(=O)CCC(N=O)N=C=O; ΔE = 75 ± 4 kJ/mol   barrier 378 ± 4 kJ/mol  (loss of methane)

---

Start: CONCC=C=CO
1. CONC/C=C/C=O; ΔE = -104 ± 2 kJ/mol   barrier 201 ± 2 kJ/mol  ([1,3] hydrogen shift)
2. CO.N=CC=C=CO; ΔE = -96 ± 2 kJ/mol   barrier 248 ± 2 kJ/mol  (loss of methanol)
3. C#CC=O.CNOC; ΔE = 80 ± 2 kJ/mol   barrier 367 ± 2 kJ/mol

---

Start: CC#CC=C=CC=N
1. CC1=C=CC2=CC2N1; ΔE = 144 ± 2 kJ/mol   barrier 228 ± 3 kJ/mol
2. C#N.C=C=CC#CC; ΔE = 52 ± 2 kJ/mol   barrier 424 ± 3 kJ/mol  (loss of hydrogen cyanide)

---

Start: CN/C=C1/CNC(C)(N)C1
1. CN/C=C1/CN=C(C)C1.N; ΔE = 28 ± 3 kJ/mol   barrier 250 ± 3 kJ/mol  (loss of ammonia)
2. C=C1C/C(=C\NC)CN1.N; ΔE = 66 ± 3 kJ/mol   barrier 283 ± 3 kJ/mol  (loss of ammonia)
3. C=C(CNC)CNC(C)=N; ΔE = 24 ± 3 kJ/mol   barrier 301 ± 3 kJ/mol
4. C.CN/C=C1/CNC(=N)C1; ΔE = 24 ± 3 kJ/mol   barrier 346 ± 3 kJ/mol  (loss of methane)
5. CN/C=C(\C)CNC(C)=N; ΔE = 1 ± 3 kJ/mol   barrier 405 ± 3 kJ/mol

---

Start: CSC(=O)C(C)(C)Cl
1. C=C(C)C(=O)SC.Cl; ΔE = 74 ± 2 kJ/mol   barrier 241 ± 2 kJ/mol  (loss of hydrogen chloride)
2. COC(=S)C(C)(C)Cl; ΔE = 62 ± 2 kJ/mol   barrier 273 ± 2 kJ/mol  ([1,3] shift of a group)
3. CSC(=O)C(C)CCl; ΔE = 5 ± 2 kJ/mol   barrier 316 ± 3 kJ/mol
4. CC(C)Cl.O=C1CS1; ΔE = 141 ± 2 kJ/mol   barrier 453 ± 2 kJ/mol

---

Start: CC([SiH3])C=O.CC1(O)CNS1
1. C[C@@H](C=O)[SiH2]NC[C@@](C)(O)S; ΔE = -237 ± 3 kJ/mol   barrier 120 ± 3 kJ/mol
2. CC(=O)CNS.CC([SiH3])C=O; ΔE = -48 ± 3 kJ/mol   barrier 150 ± 3 kJ/mol

---

Start: C/C=C(/CC)C(O)=S
1. C/C=C(/CC)C(=O)S; ΔE = -8 ± 2 kJ/mol   barrier 115 ± 2 kJ/mol  ([1,3] hydrogen shift)
2. C=C/C(CC)=C(/O)S; ΔE = 54 ± 2 kJ/mol   barrier 147 ± 2 kJ/mol  ([1,5] hydrogen shift)
3. CCC1=C(O)SC1C; ΔE = 51 ± 2 kJ/mol   barrier 167 ± 2 kJ/mol  (ring closure (ring of 4))
4. CCC1(CC)SC1=O; ΔE = 11 ± 2 kJ/mol   barrier 227 ± 2 kJ/mol
5. C=CC(=C=S)CC.O; ΔE = 119 ± 2 kJ/mol   barrier 260 ± 2 kJ/mol  (loss of water)

---

Start: N#Cc1ccc(CC(N=O)[N+](=O)[O-])cc1
1. N#Cc1ccc(C/C=N\[O-])cc1.O=[N+]=O; ΔE = 110 ± 9 kJ/mol   barrier 156 ± 9 kJ/mol  (dissociation)
2. N#Cc1ccc(/C=C\N=O)cc1.O=NO; ΔE = 45 ± 4 kJ/mol   barrier 203 ± 4 kJ/mol
3. N#Cc1ccc(C/C(N=O)=[N+](\[O-])O)cc1; ΔE = 7 ± 4 kJ/mol   barrier 234 ± 4 kJ/mol  ([1,3] hydrogen shift)
4. N#Cc1ccc(CC(N=O)ON=O)cc1; ΔE = -10 ± 4 kJ/mol   barrier 257 ± 4 kJ/mol  ([1,2] shift of a group)